Loss of carbon dioxide, calculated reaction energy (gas phase, electronic energies; products apart; closed-shell steps only; machine-learned potential, ±0.4 kcal/mol)

(reaction energy; kcal/mol)
- O=C/C(O)=C\C(=O)CCC(=O)O → CCC(=O)/C=C(/O)C=O.O=C=O: -4.1
- O=C(O)CC(=O)/C=C\O → C=C(O)/C=C\O.O=C=O: +8.8
- CCC(CC)OC=O → CCCCC.O=C=O: -15.7
- C=C=CC(CC)C(=O)O → C=C/C=C/CC.O=C=O: -19.9
- CC(=O)/C=C(/O)C(=O)O → CC(=O)/C=C/O.O=C=O: -9.4